Computed reactions and their energies (gas phase, electronic energies; reactants and products apart; closed-shell steps only; ±3 kJ/mol)

reaction, reaction energy (kJ/mol)
CN(C)COC(=O)CF -> CN(C)CO/C(O)=C\F | 125
CN(C)COC(=O)CF -> CN(C)CO.O=C=CF | 222
CN(C)COC(=O)CF -> C=NC.COC(=O)CF | 85
CCCC(C)SC(C)C -> C=CC.CCCC(C)S | 99
CCCC(C)SC(C)C -> C.CCC/C=[S+]/[C-](C)C | 221
CC(=O)OCC(=O)OCN(C)C -> C=C1OCC(O)(OCN(C)C)O1 | 133
CC(=O)OCC(=O)OCN(C)C -> C=C=O.CN(C)COC(=O)CO | 148
CC(=O)OCC(=O)OCN(C)C -> CC(=O)O/C=C(/O)OCN(C)C | 120
CC(=O)OCC(=O)OCN(C)C -> CC(=O)OCOCN(C)C.[C-]#[O+] | 78
CCBr.O=CC(=O)CCl -> CCOC(Br)(C=O)CCl | -43
CCBr.O=CC(=O)CCl -> C[C@H](Br)[C@@](O)(C=O)CCl | -81